Calculated reactions, lowest barriers found (gas phase, no zero-point energy; products apart; closed-shell steps only; machine-learned potential)

{
 "reactant": "COC(=O)CSC(=O)CS(C)=O",
 "reactions_ev": [
  {
   "product": "COC(=O)CS/C([O-])=C/[S+](C)O",
   "barrier": 1.85,
   "reaction_energy": 0.58,
   "error": 0.04,
   "type": "[1,3] hydrogen shift"
  },
  {
   "product": "COC1(O)CSC([O-])=C[S+](C)O1",
   "barrier": 1.92,
   "reaction_energy": 1.32,
   "error": 0.04
  },
  {
   "product": "C=C(O)SCC(=O)OC.C=S=O",
   "barrier": 2.02,
   "reaction_energy": 1.3,
   "error": 0.04
  },
  {
   "product": "[CH2-][S+](O)CC(=O)SCC(=O)OC",
   "barrier": 2.24,
   "reaction_energy": 1.28,
   "error": 0.04,
   "type": "[1,3] hydrogen shift"
  },
  {
   "product": "COC1=CSC(O)(CS(C)=O)O1",
   "barrier": 2.33,
   "reaction_energy": 1.19,
   "error": 0.04
  },
  {
   "product": "[CH2-][S+]1CC(O)(SCC(=O)OC)O1",
   "barrier": 2.77,
   "reaction_energy": 1.41,
   "error": 0.04
  }
 ]
}

{
 "reactant": "CSC(=O)CC(N)=O",
 "reactions_ev": [
  {
   "product": "CSC(=O)CC(=N)O",
   "barrier": 2.06,
   "reaction_energy": 0.57,
   "error": 0.02,
   "type": "[1,3] hydrogen shift"
  },
  {
   "product": "C=C(O)SC.N=C=O",
   "barrier": 2.14,
   "reaction_energy": 1.65,
   "error": 0.02,
   "type": "loss of isocyanic acid"
  },
  {
   "product": "CSC(=O)/C=C(\\N)O",
   "barrier": 2.44,
   "reaction_energy": 0.46,
   "error": 0.02,
   "type": "[1,3] hydrogen shift"
  },
  {
   "product": "CSC1(O)CC(=O)N1",
   "barrier": 2.51,
   "reaction_energy": 1.11,
   "error": 0.03
  },
  {
   "product": "CS/C(O)=C/C(N)=O",
   "barrier": 2.86,
   "reaction_energy": 0.31,
   "error": 0.02,
   "type": "[1,3] hydrogen shift"
  },
  {
   "product": "C[SH+]C(=O)CC(=N)[O-]",
   "barrier": 2.94,
   "reaction_energy": 2.85,
   "error": 0.03,
   "type": "[1,5] hydrogen shift"
  },
  {
   "product": "CS.O=C1CC(=O)N1",
   "barrier": 2.97,
   "reaction_energy": 1.22,
   "error": 0.02,
   "type": "loss of methanethiol"
  }
 ]
}

{
 "reactant": "CC(=O)SCBr",
 "reactions_ev": [
  {
   "product": "[CH2-][S+](Br)C(C)=O",
   "barrier": 2.01,
   "reaction_energy": 1.36,
   "error": 0.02,
   "type": "[1,2] shift of a group"
  },
  {
   "product": "CC(=S)OCBr",
   "barrier": 2.77,
   "reaction_energy": 0.54,
   "error": 0.02,
   "type": "[1,3] shift of a group"
  },
  {
   "product": "C[C@]1(O)S[C@@H]1Br",
   "barrier": 2.92,
   "reaction_energy": 0.68,
   "error": 0.09
  },
  {
   "product": "C=C(O)SCBr",
   "barrier": 3.1,
   "reaction_energy": 0.85,
   "error": 0.02,
   "type": "[1,3] hydrogen shift"
  }
 ]
}

{
 "reactant": "O=C(CC1CCC1)SCCCO",
 "reactions_ev": [
  {
   "product": "C=CCO.OC(=S)CC1CCC1",
   "barrier": 2.53,
   "reaction_energy": 1.25,
   "error": 0.04
  },
  {
   "product": "O=C=CC1CCC1.OCCCS",
   "barrier": 3.02,
   "reaction_energy": 1.56,
   "error": 0.04
  },
  {
   "product": "C=C(CC)CC(=O)SCCCO",
   "barrier": 3.51,
   "reaction_energy": -0.18,
   "error": 0.09
  },
  {
   "product": "C=O.CCSC(=O)CC1CCC1",
   "barrier": 4.11,
   "reaction_energy": 0.81,
   "error": 0.04,
   "type": "loss of formaldehyde"
  }
 ]
}

{
 "reactant": "CSC(=O)CS(C)(=O)=O",
 "reactions_ev": [
  {
   "product": "CSC(=O)C=S(C)(=O)O",
   "barrier": 2.38,
   "reaction_energy": 1.4,
   "error": 0.03,
   "type": "[1,3] hydrogen shift"
  },
  {
   "product": "CS/C(O)=C/S(C)(=O)=O",
   "barrier": 2.75,
   "reaction_energy": 0.48,
   "error": 0.03,
   "type": "[1,3] hydrogen shift"
  },
  {
   "product": "COC(=S)CS(C)(=O)=O",
   "barrier": 2.79,
   "reaction_energy": 0.58,
   "error": 0.03,
   "type": "[1,3] shift of a group"
  },
  {
   "product": "C=S(=O)(O)CC(=O)SC",
   "barrier": 2.79,
   "reaction_energy": 2.06,
   "error": 0.03,
   "type": "[1,3] hydrogen shift"
  },
  {
   "product": "C=S(C)(=O)OC(=O)SC",
   "barrier": 2.83,
   "reaction_energy": 1.88,
   "error": 0.03,
   "type": "[1,3] shift of a group"
  },
  {
   "product": "C=S1(=O)CC(O)(SC)O1",
   "barrier": 3.1,
   "reaction_energy": 2.84,
   "error": 0.03
  }
 ]
}

{
 "reactant": "CN(C)CSC(=O)CCO",
 "reactions_ev": [
  {
   "product": "CN(C)COC(=S)CCO",
   "barrier": 1.19,
   "reaction_energy": 0.43,
   "error": 0.03,
   "type": "[1,3] shift of a group"
  },
  {
   "product": "C=C(O)SCN(C)C.C=O",
   "barrier": 2.05,
   "reaction_energy": 1.73,
   "error": 0.03,
   "type": "loss of formaldehyde"
  },
  {
   "product": "CN(C)CSC1(O)CCO1",
   "barrier": 2.57,
   "reaction_energy": 0.97,
   "error": 0.03
  },
  {
   "product": "C=CC(=O)SCN(C)C.O",
   "barrier": 2.78,
   "reaction_energy": 0.6,
   "error": 0.03,
   "type": "loss of water"
  },
  {
   "product": "CN(C)CS/C(O)=C/CO",
   "barrier": 3.06,
   "reaction_energy": 0.69,
   "error": 0.03,
   "type": "[1,3] hydrogen shift"
  },
  {
   "product": "CN(CS)CC(=O)CCO",
   "barrier": 3.64,
   "reaction_energy": 0.33,
   "error": 0.03
  }
 ]
}

{
 "reactant": "O=C(CC(F)F)SCC(F)(F)F",
 "reactions_ev": [
  {
   "product": "FC(F)CC(=S)OCC(F)(F)F",
   "barrier": 2.87,
   "reaction_energy": 0.62,
   "error": 0.04,
   "type": "[1,3] shift of a group"
  },
  {
   "product": "FC(F)(F)CS.O=C=CC(F)F",
   "barrier": 2.96,
   "reaction_energy": 1.52,
   "error": 0.04
  },
  {
   "product": "F.O=C(/C=C/F)SCC(F)(F)F",
   "barrier": 3.0,
   "reaction_energy": 0.85,
   "error": 0.04,
   "type": "loss of hydrogen fluoride"
  },
  {
   "product": "F.O=C(CC(F)F)SC=C(F)F",
   "barrier": 3.15,
   "reaction_energy": 1.38,
   "error": 0.04,
   "type": "loss of hydrogen fluoride"
  },
  {
   "product": "C=CF.O=C(F)SCC(F)(F)F",
   "barrier": 3.21,
   "reaction_energy": 1.11,
   "error": 0.04
  },
  {
   "product": "O=C(CC(F)F)SC(F)(F)CF",
   "barrier": 3.79,
   "reaction_energy": 0.9,
   "error": 0.04
  }
 ]
}

{
 "reactant": "CC#CCSC(C)=O",
 "reactions_ev": [
  {
   "product": "CC#CCOC(C)=S",
   "barrier": 2.53,
   "reaction_energy": 0.56,
   "error": 0.02,
   "type": "[1,3] shift of a group"
  },
  {
   "product": "C=C(O)SCC#CC",
   "barrier": 3.05,
   "reaction_energy": 0.91,
   "error": 0.02,
   "type": "[1,3] hydrogen shift"
  },
  {
   "product": "CC1=C=CSC1(C)O",
   "barrier": 3.65,
   "reaction_energy": 1.73,
   "error": 0.09
  },
  {
   "product": "C=C=C1CSC(C)O1",
   "barrier": 3.83,
   "reaction_energy": 0.58,
   "error": 0.02
  }
 ]
}